Easiest reactions found, calculated (gas phase, electronic energies; products apart; closed-shell steps only; from a machine-learned potential, ±2 kJ/mol)

Reactant: CNCN=C=C(C)PS
Product: C=NC.CC(C#N)PS
Barrier: 99 kJ/mol
Reaction energy: -13 kJ/mol

Reactant: CNCN=C=C(C)PS
Product: CNC[NH+]=C=C(C)P[S-]
Barrier: 113 kJ/mol
Reaction energy: 83 kJ/mol

Reactant: CNCN=C=C(C)PS
Product: CNC/N=C/C(C)=P/S
Barrier: 173 kJ/mol
Reaction energy: -46 kJ/mol

Reactant: CNCN=C=C(C)PS
Product: C=NC.CC(=C=N)PS
Barrier: 177 kJ/mol
Reaction energy: 76 kJ/mol

---

Reactant: CC1=CCCN1C
Product: CC1=[N+](C)[CH-]CC1
Barrier: 255 kJ/mol
Reaction energy: 132 kJ/mol

Reactant: CC1=CCCN1C
Product: CC1=C[CH-]C[NH+]1C
Barrier: 287 kJ/mol
Reaction energy: 212 kJ/mol

Reactant: CC1=CCCN1C
Product: C=C1[CH-]CC[NH+]1C
Barrier: 311 kJ/mol
Reaction energy: 230 kJ/mol

Reactant: CC1=CCCN1C
Product: CC#CCCNC
Barrier: 459 kJ/mol
Reaction energy: 117 kJ/mol